Easiest reactions found, calculated (electronic energies, gas phase; reactants and products apart; closed-shell steps only)

Reactant: FC(S)C(=S)Cl.OCNCCl
Product: Cl.FC(S)C(=S)OCNCCl
Reaction energy: -34 ± 3 kJ/mol
Barrier: 145 ± 3 kJ/mol

Reactant: C1=C[C@@]2([O+]=C1)[C@@H]1CC[C@@H]12
Product: O=C/C=C\C1=CCC[CH+]1
Reaction energy: -21 ± 2 kJ/mol
Barrier: 75 ± 2 kJ/mol

Reactant: CC1CSC1=N.O=N/C(Cl)=C/O
Product: C[C@@H]1C(=N)S[C@H]1[C@@H](O)/C(Cl)=N\O
Reaction energy: -122 ± 4 kJ/mol
Barrier: 184 ± 4 kJ/mol

Reactant: CC1CSC1=N.O=N/C(Cl)=C/O
Product: CC1=C(NC(Cl)(CO)N=O)SC1
Reaction energy: 6 ± 4 kJ/mol
Barrier: 210 ± 9 kJ/mol

Reactant: CC1CSC1=N.O=N/C(Cl)=C/O
Product: C[C@@H]1CS[C@@H]1N[C@@](Cl)(C=O)N=O
Reaction energy: -21 ± 4 kJ/mol
Barrier: 215 ± 4 kJ/mol

Reactant: CCC1C=CSN(O)C1
Product: CCC(CC=S)CN=O
Reaction energy: 56 ± 3 kJ/mol
Barrier: 140 ± 3 kJ/mol

Reactant: CCC1C=CSN(O)C1
Product: CCC(/C=C\S)CN=O
Reaction energy: 53 ± 3 kJ/mol
Barrier: 244 ± 9 kJ/mol

Reactant: CCC1C=CSN(O)C1
Product: CC[C@@H]1CN2O[C@H]1CS2
Reaction energy: -38 ± 3 kJ/mol
Barrier: 253 ± 3 kJ/mol

Reactant: CCC1C=CSN(O)C1
Product: CC[C@@H]1CN2O[C@@H]1CS2
Reaction energy: -33 ± 3 kJ/mol
Barrier: 263 ± 3 kJ/mol

Reactant: CCC1C=CSN(O)C1
Product: C=C.ON1CC=CCS1
Reaction energy: 113 ± 3 kJ/mol
Barrier: 277 ± 3 kJ/mol

Reactant: C=C(C)/N=C(\F)C/C(C)=C/C
Product: C=C(C)N[C@@]1(F)CC(=C)[C@H]1C
Reaction energy: 42 ± 3 kJ/mol
Barrier: 257 ± 3 kJ/mol

Reactant: C=C(C)/N=C(\F)C/C(C)=C/C
Product: C=C(C)N/C(F)=C\C(C)=C\C
Reaction energy: 30 ± 3 kJ/mol
Barrier: 294 ± 3 kJ/mol

Reactant: O[BH-](C(F)S)[S+]1C=C1O
Product: F.O=C=CSC(S)BO
Reaction energy: -173 ± 3 kJ/mol
Barrier: 39 ± 3 kJ/mol

Reactant: O[BH-](C(F)S)[S+]1C=C1O
Product: F.O=C=CSB(O)CS
Reaction energy: -267 ± 3 kJ/mol
Barrier: 51 ± 3 kJ/mol

Reactant: C=CC(=C(C)C)[SiH](N)O
Product: C=CC=C(C)C.N=[SiH]O
Reaction energy: 194 ± 3 kJ/mol
Barrier: 283 ± 3 kJ/mol

Reactant: C=CC(=C(C)C)[SiH](N)O
Product: C=C[C@@]1(C(C)C)O[Si@H]1N
Reaction energy: 115 ± 3 kJ/mol
Barrier: 285 ± 3 kJ/mol

Reactant: C=CC(=C(C)C)[SiH](N)O
Product: C[C@@H]1CCC=C1[Si@@H](N)O
Reaction energy: -73 ± 3 kJ/mol
Barrier: 292 ± 3 kJ/mol

Reactant: C=CC(=C(C)C)[SiH](N)O
Product: CC(C)=C1CCO[SiH]1N
Reaction energy: -22 ± 3 kJ/mol
Barrier: 316 ± 3 kJ/mol

Reactant: CN1CO[C@@H](CO)[C@@](C)(O)O1
Product: CC(=O)C(CO)OCN(C)O
Reaction energy: 46 ± 3 kJ/mol
Barrier: 203 ± 3 kJ/mol

Reactant: CN1CO[C@@H](CO)[C@@](C)(O)O1
Product: C/N=C/OC(CO)C(C)(O)O
Reaction energy: -129 ± 3 kJ/mol
Barrier: 233 ± 9 kJ/mol

Reactant: CN1CO[C@@H](CO)[C@@](C)(O)O1
Product: CC(=O)ON(C)COCCO
Reaction energy: 22 ± 3 kJ/mol
Barrier: 417 ± 3 kJ/mol

Reactant: CN1CO[C@@H](CO)[C@@](C)(O)O1
Product: C=O.CN1COCC(C)(O)O1
Reaction energy: 107 ± 3 kJ/mol
Barrier: 495 ± 3 kJ/mol